Computed reactant, transition state and product (electronic energies, gas phase; from a machine-learned potential, ±0.015 eV)

O=NOCS → C=O.O=NS (loss of formaldehyde)

Reactant (Å):
C -0.5 0.1 -0.5
O 0.3 0.7 0.5
N 0.2 0.0 1.7
O 1.0 0.5 2.5
S 0.3 -1.2 -1.4
H -1.3 -0.4 0.1
H -0.9 0.8 -1.1
H 1.1 -0.4 -2.1

Transition state (Å), 1.30 eV above it:
C -0.9 0.4 -0.4
O -0.2 1.2 0.4
N 0.6 -0.5 1.4
O 1.6 -0.2 1.7
S 0.5 -1.2 -0.9
H -1.6 -0.3 0.0
H -1.1 0.8 -1.4
H 1.4 -0.2 -1.2

Product (Å), at 0.37 eV:
C -1.2 1.0 -0.2
O -0.4 1.7 0.4
N 0.9 -1.4 1.1
O 1.6 -0.5 1.4
S 0.8 -1.6 -0.8
H -1.8 0.3 0.2
H -1.2 1.2 -1.3
H 1.6 -0.6 -1.1

Changing bonds at start, saddle and product (Å; atoms numbered as listed): C1–S5 1.80, 2.20, 3.33; O2–N3 1.44, 2.06, 3.36; N3–S5 3.38, 2.35, 1.88